Calculated relative energies of isomers, eV (gas phase, no zero-point energy; best shapes found; from a machine-learned potential, ±0.03 eV)

CC(F)Sn1ccnc1 < FC(S)CC1=NCN=C1 < F[C@@H]1C[C@H]2C=NCN2S1 < C=NCC1=NSC(F)C1 < F/C=C/C1C=NCN1S < F[C@@H]1C[C@H]2[C]NCN2S1
0.00, 0.10, 0.54, 0.64, 1.34, 2.01